Isomers by computed energy, kcal/mol (gas phase, electronic energies; best shapes found; machine-learned potential)

CC#CCC(=O)C(O)COC < CC#C/C=C(/O)C(O)COC < CC#CC[C@]1(O)O[C@H]1COC < COC[C@H](O)[C@@H]1C=C=C(C)O1
0.0, 5.6 ± 0.5, 18.1 ± 0.5, 37.0 ± 0.4

CCSC=O < CCOC=S < SC1CCO1
0.0, 10.5 ± 0.3, 27.5 ± 0.4

Cc1ccc(CO)o1 < C/C=C1\CC(=O)CO1 < CC#CCC(=O)CO < CC#CC/C(O)=C\O < CC#CCC1(O)CO1 < CC1=C=CC(CO)O1
0.0, 7.1 ± 0.3, 27.1 ± 0.3, 40.0 ± 0.3, 46.3 ± 0.3, 66.4 ± 0.3

CC/C(=C\CO)C(C)(C)F < CC[C@H]([C@H]1CO1)C(C)(C)F < CC[C@]1(CCO)C[C@]1(C)F
0.0, 9.4 ± 0.7, 11.8 ± 0.7

Cc1occc1O < CC(=O)C=C=CO < C#CC(O)C(C)=O < C=C1OC1C(C)=O < C#CC(O)C(=C)O < CC1OC=C=C1O < CC1(O)C=C=CO1
0.0, 24.8 ± 0.3, 28.6 ± 0.3, 31.9 ± 0.3, 42.0 ± 0.3, 49.1 ± 0.3, 66.0 ± 0.3

CC(=O)C(O)[Si](C)(C)C < C/C(O)=C(\O)[Si](C)(C)C < C=C(O)C(O)[Si](C)(C)C < C[C@]1(O)O[C@H]1[Si](C)(C)C < C[C@]1(O)O[C@@H]1[Si](C)(C)C
0.0, 12.9 ± 0.6, 15.4 ± 0.6, 20.7 ± 0.6, 21.8 ± 0.6

CC[C@H](C)P1C[C@@]1(C)C(=O)F ≈ C=C1CP([C@H](C)CC)O[C@H]1F < C=C1CP([C@H](C)CC)O[C@@H]1F < CC[C@H](C)P1C[C@]1(C)C(=O)F < C=C(C=O)CP(F)C(C)CC < C=C(CPC(C)CC)C(=O)F
0.0, 0.0, 0.6 ± 0.8, 0.8 ± 0.8, 1.0 ± 0.8, 7.7 ± 0.8

CC(=O)OCC(=O)CO < CC(=O)O/C=C(\O)CO < CC1(O)OC/C(=C/O)O1 < CC1(O)OC=C(CO)O1 < CC(=O)OCC1(O)CO1 < C=C(O)OCC(=O)CO
0.0, 10.8 ± 0.4, 15.9 ± 0.4, 17.6 ± 0.4, 17.7 ± 0.4, 28.4 ± 0.4

CC#CC(O)=C(N)N < CC#CC(=O)C(N)N < C=C=C=C(O)C(N)N
0.0, 0.7 ± 0.6, 16.8 ± 0.6

C=C[C@]1(Br)CCO[C@H]1C < C=C[C@H]1[C@@H](Br)CO[C@H]1C < C=CC(Br)(C=C)C(C)O < C=CC(Br)(C=C)CCO
0.0, 2.3 ± 0.6, 9.7 ± 0.6, 14.8 ± 0.6